Loss of hydrogen sulfide: 10 computed examples (gas phase, no zero-point energy; products apart; closed-shell steps only; from a machine-learned potential)

reaction energy, barrier in eV
CCOCOC(O)S>>CCOCOC=O.S  -0.16 ± 0.02  1.44 ± 0.02
C/C=C/C(C)(N)S>>C/C=C/C(C)=N.S  0.51 ± 0.02  1.56 ± 0.02
BC/C(C)=C(\C)C(S)S>>BC/C(C)=C(\C)C=S.S  0.56 ± 0.03  1.99 ± 0.03
CC1(S)OCC1=N>>C=C1OCC1=N.S  0.91 ± 0.02  2.58 ± 0.02
CNN(CO)C(=O)S>>CNN1COC1=O.S  1.06 ± 0.02  2.61 ± 0.02
CC(C)C#CC(C)(C)S>>C=C(C)C#CC(C)C.S  0.77 ± 0.03  2.66 ± 0.09
C[C@H]1[C@@H](PCS)C[Si@H]1S>>C=P[C@H]1C[Si@@H](S)[C@H]1C.S  0.92 ± 0.03  2.76 ± 0.03
CC[C@]1(C)OCC[C@@H]1S>>CCC1(C)C=CCO1.S  0.84 ± 0.03  3.03 ± 0.03
OC(=S)OC1(S)COP1>>OC(=S)OC1=POC1.S  0.66 ± 0.03  3.22 ± 0.09
C[C@]1(O[SiH3])C[C@H]1S>>CC1(O[SiH3])C=C1.S  1.80 ± 0.02  3.76 ± 0.03